Partners for [SiH3]C1=CCC1: lowest calculated barriers found (gas phase, electronic energies; reactants and products apart; from a machine-learned potential, ±0.7 kcal/mol)

cyclopentadiene: [SiH3][C@]12CC[C@H]1[C@H]1C=C[C@@H]2C1, barrier 15 kcal/mol, ΔE -28 kcal/mol
hydrazoic acid: [SiH3][C@]12CC[C@H]1NN=N2, barrier 19 kcal/mol, ΔE -27 kcal/mol
boron trifluoride: FBF.F[SiH2]C1=CCC1, barrier 23 kcal/mol, ΔE 1 kcal/mol
vinyl alcohol: O=CC[C@H]1CC[C@@H]1[SiH3], barrier 25 kcal/mol, ΔE -33 kcal/mol
nitric acid: O=[N+]([O-])O[C@H]1CC[C@@H]1[SiH3], barrier 25 kcal/mol, ΔE -21 kcal/mol
pyridine: [SiH3][C@]12CC[C@H]1[C@@H]1C=C[C@H]2C=N1, barrier 27 kcal/mol, ΔE -8 kcal/mol
phenol: O=C1C=CC=C[C@H]1[C@@H]1CC[C@H]1[SiH3], barrier 30 kcal/mol, ΔE -8 kcal/mol
hydrogen fluoride: F[SiH2]C1=CCC1.[H][H], barrier 31 kcal/mol, ΔE -27 kcal/mol
aniline: N=C1C=CC=CC1C1([SiH3])CCC1, barrier 39 kcal/mol, ΔE 4 kcal/mol
N,N-dimethylvinylamine: CN(C)CCC1CCC1=[SiH2], barrier 40 kcal/mol, ΔE -2 kcal/mol